Lowest calculated barriers found (gas phase, no zero-point energy; products apart, ions in contact; closed-shell steps only; from a machine-learned potential)

{
  "reactant": "N#CC(CO)N=N",
  "reactions_kj_mol": [
    {
      "product": "N#N.N=C=CCO",
      "barrier": 53,
      "reaction_energy": -139,
      "error": 2,
      "type": "loss of nitrogen"
    },
    {
      "product": "C=O.N#C/C=N/N",
      "barrier": 185,
      "reaction_energy": 49,
      "error": 2,
      "type": "loss of formaldehyde"
    },
    {
      "product": "C=O.N=C=CN=N",
      "barrier": 224,
      "reaction_energy": 162,
      "error": 2,
      "type": "loss of formaldehyde"
    },
    {
      "product": "C=C(C#N)N=N.O",
      "barrier": 241,
      "reaction_energy": 27,
      "error": 2,
      "type": "loss of water"
    },
    {
      "product": "N=NC1COC1=N",
      "barrier": 349,
      "reaction_energy": 41,
      "error": 2
    }
  ]
}
{
  "reactant": "NNC1CCO1",
  "reactions_kj_mol": [
    {
      "product": "N=[NH+][CH-]CCO",
      "barrier": 150,
      "reaction_energy": 21,
      "error": 2
    },
    {
      "product": "C=CNN.C=O",
      "barrier": 160,
      "reaction_energy": 56,
      "error": 2,
      "type": "retro-[2+2] cycloaddition"
    },
    {
      "product": "C=C.NNC=O",
      "barrier": 291,
      "reaction_energy": -26,
      "error": 2,
      "type": "retro-[2+2] cycloaddition"
    }
  ]
}
{
  "reactant": "CC1(ON)CCN1C(Cl)=C=O",
  "reactions_kj_mol": [
    {
      "product": "C=C(CC/N=C(\\Cl)C=O)ON",
      "barrier": 176,
      "reaction_energy": -68,
      "error": 4
    },
    {
      "product": "C=C(CCNC(Cl)=C=O)ON",
      "barrier": 237,
      "reaction_energy": 3,
      "error": 3
    },
    {
      "product": "CC1=[N+](C(Cl)=C=O)CC1.N[O-]",
      "barrier": 266,
      "reaction_energy": 261,
      "error": 9,
      "type": "dissociation"
    }
  ]
}